Reactions found by calculation (gas phase, no zero-point energy; products apart; machine-learned potential)

CC1=[C:3]([OH:4])[C:2](O)(N=[CH2:1])C1>>CC(C/[C:2](O)=N/[CH3:1])=[C:3]=[O:4]
broken C2–C3, O4–H5; formed C1–H5
Ea = 42 ± 1 kcal/mol, energy change -18 ± 1 kcal/mol

C=[N:1][C:2]1([OH:3])CC(C)=C1O>>C=[NH:1].CC1=C(O)[C:2](=[O:3])C1
broken N1–C2, O3–H4; formed N1–H4
Ea = 44 ± 1 kcal/mol, energy change 7 ± 1 kcal/mol

C[C:4]1=C(O)[C:3](O)([N:2]=[CH2:1])C1>>C[CH:4]1C[C:3](O)=C1O.[CH:1]#[N:2]
broken C1–H5, N2–C3; formed C4–H5
Ea = 49 ± 1 kcal/mol, energy change 7 ± 1 kcal/mol

C=N[C:1]1(O)C[C:2](C)=[C:3]1O>>C=N[C@:1]1(O)C[C@@:2]1(C)[C:3]O
broken C1–C3; formed C1–C2
Ea = 60 ± 1 kcal/mol, energy change 44 ± 1 kcal/mol

C=NC1([OH:1])C[C:2](C)=[C:3]1O>>C=N[C@@]12C[C@@H:2](C)[C@:3]1(O)[O:1]2
broken O1–H4; formed O1–C3, C2–H4
Ea = 62 ± 1 kcal/mol, energy change 11 ± 1 kcal/mol

C=N[C:1]1(O)CC(C)=[C:2]1[OH:3]>>C=N[CH:1](O)CC(C)=[C:2]=[O:3]
broken C1–C2, O3–H4; formed C1–H4
Ea = 76 ± 1 kcal/mol, energy change -7 ± 1 kcal/mol

CO[NH:1][N:2]1C[CH:3]1C(C)=[O:4]>>CO/[N:1]=[N:2]/C/[CH:3]=C(/C)[OH:4]
broken N1–H5, N2–C3; formed O4–H5
Ea = 9 ± 1 kcal/mol, energy change -25 ± 1 kcal/mol

CO[NH:1][N:2]1C[CH:3]1C(C)=O>>CO/[N:1]=[N:2]/C[CH2:3]C(C)=O
broken N1–H4, N2–C3; formed C3–H4
Ea = 40 ± 2 kcal/mol, energy change -32 ± 1 kcal/mol

CC(=O)[CH:4]1C[N:3]1[NH:2][O:1]C>>CC(=O)[CH:4](C[N:3]=[NH:2])[O:1]C
broken O1–N2, N3–C4; formed O1–C4
Ea = 53 ± 2 kcal/mol, energy change -43 ± 1 kcal/mol

CONN1CC1C([CH3:1])=[O:2]>>CONN1CC1C(=[CH2:1])[OH:2]
broken C1–H3; formed O2–H3
Ea = 75 ± 1 kcal/mol, energy change 10 ± 1 kcal/mol

O=C(C#CO)[C:2]1([NH2:1])CC[S:3]1>>O=C(C#CO)[C:2](CC[SH:3])=[NH:1]
broken N1–H4, C2–S3; formed S3–H4
Ea = 33 ± 2 kcal/mol, energy change 1 ± 1 kcal/mol

NC1(C(C#C[OH:2])=[O:1])CCS1>>NC1(C(=C=C=[O:2])[OH:1])CCS1
broken O2–H3; formed O1–H3
Ea = 34 ± 1 kcal/mol, energy change -15 ± 1 kcal/mol

O=[C:3](C#[C:4]O)[C:2]1([NH2:1])CCS1>>C1C[C:2](=[NH:1])S1.O=[C:3]=C=[CH:4]O
broken N1–H5, C2–C3; formed C4–H5
Ea = 48 ± 1 kcal/mol, energy change 2 ± 1 kcal/mol

N[C:1]1([C:2](=O)C#[C:3]O)SC[CH2:4]1>>N[C:1]1=[CH:4]CS1.O=[C:2]=C=[CH:3]O
broken C1–C2, C4–H5; formed C3–H5
Ea = 49 ± 1 kcal/mol, energy change 12 ± 1 kcal/mol

NC1(C(=O)[C:1]#C[OH:2])CCS1>>NC1(C(=O)[CH:1]=C=[O:2])CCS1
broken O2–H3; formed C1–H3
Ea = 62 ± 1 kcal/mol, energy change -34 ± 1 kcal/mol

O=C(C#CO)[C:2]1([NH2:1])SC[CH2:3]1>>O=C(C#CO)[C:2](SC[CH3:3])=[NH:1]
broken N1–H4, C2–C3; formed C3–H4
Ea = 99 ± 1 kcal/mol, energy change -1 ± 1 kcal/mol

C=C[C@H:1]1C(C)=N[C@@H:2]1C>>C=C/[CH:1]=C(C)/N=[CH:2]/C
broken C1–C2
Ea = 30 ± 1 kcal/mol, energy change -6 ± 1 kcal/mol

C=C[C@H:1]1C(C)=N[C@@H:2]1C>>C=C/[CH:1]=C(C)\N=[CH:2]/C
broken C1–C2
Ea = 47 ± 1 kcal/mol, energy change -5 ± 1 kcal/mol

C[C@H]1N=[C:3]([CH3:4])[C@@H:2]1C=[CH2:1]>>CC(N=[C:3]=[CH2:4])/[CH:2]=C/[CH3:1]
broken C2–C3, C4–H5; formed C1–H5
Ea = 60 ± 1 kcal/mol, energy change 7 ± 1 kcal/mol

CC1=N[C@H:3]([CH3:4])[C@H:2]1C=[CH2:1]>>CC(=N/[CH:3]=[CH2:4])/[CH:2]=C/[CH3:1]
broken C2–C3, C4–H5; formed C1–H5
Ea = 67 ± 1 kcal/mol, energy change -5 ± 1 kcal/mol

C[C:3]1=N[C@H:4](C)[C@H]1[CH:2]=[CH2:1]>>C[C@:3]12N=[C:4](C)[C@H]1[C@H:2]2[CH3:1]
broken C4–H5; formed C1–H5, C2–C3
Ea = 67 ± 1 kcal/mol, energy change 15 ± 1 kcal/mol

C=C[C@H:1]1[C@@H:2]2[CH2:3][C@@:4]12Cl>>C=C/[CH:1]=[C:4](\Cl)[CH:2]=[CH2:3]
broken C1–C2, C3–C4
Ea = 34 ± 1 kcal/mol, energy change -36 ± 1 kcal/mol

C=C[C@H:1]1[C@@H:2]2[CH2:3][C@@:4]12Cl>>C=C/[CH:1]=[CH:2]\[C:4](Cl)=[CH2:3]
broken C1–C4, C2–C3
Ea = 41 ± 1 kcal/mol, energy change -32 ± 1 kcal/mol

O/N=C/[C@@]1([SiH3])CC[C@H]1[N:2]([NH2:1])[OH:3]>>O/N=C/[C@@]1([SiH3])CC[C@H]1[N:2]=[NH:1].[OH2:3]
broken N1–H4, N2–O3; formed O3–H4
Ea = 34 ± 1 kcal/mol, energy change -16 ± 1 kcal/mol

N[N:1]([OH:2])[C@@H:3]1CC[C@]1([SiH3])/C=N/O>>N/[N:1]=[C:3]1\CCC1([SiH3])/C=N/O.[OH2:2]
broken N1–O2, C3–H4; formed O2–H4
Ea = 44 ± 1 kcal/mol, energy change -25 ± 1 kcal/mol

NN(O)[C@@H]1CC[C@]1([SiH3])/[CH:1]=N/[OH:2]>>NN(O)[C@@H]1CC[C@]1([SiH3])[CH2:1]N=[O:2]
broken O2–H3; formed C1–H3
Ea = 76 ± 1 kcal/mol, energy change 17 ± 1 kcal/mol